Calculated reactions, lowest barriers found (electronic energies, gas phase; products apart; closed-shell steps only; machine-learned potential, ±0.7 kcal/mol)

CCC1=NC(C)(CC)SS1

| product | barrier (kcal/mol) | reaction energy (kcal/mol) | kind |
|---|---|---|---|
| C=C.CCC1N=C(C)SS1 | 64 | 29 | loss of ethylene |
| C/C=C1/NC(C)(CC)SS1 | 71 | 15 | [1,3] hydrogen shift |
| CCC1=NC(C)(SS)CC1 | 76 | 2 |  |